Easiest computed reactions found for COC(=O)/C=C/Oc1ccccc1, by partner (electronic energies, gas phase; reactants and products apart; from a machine-learned potential, ±1 kcal/mol)

formic acid: COC(O)(/C=C/Oc1ccccc1)OC=O, barrier 14.2 kcal/mol, ΔE 8.4 kcal/mol
phosphaethene: COC(=O)/C=C/OC1=C[C@@H]2C=C[C@H]1CP2, barrier 21.6 kcal/mol, ΔE -7.3 kcal/mol
formonitrile oxide: COC1(/C=C/Oc2ccccc2)OC=NO1, barrier 24.8 kcal/mol, ΔE -20.4 kcal/mol
hydrogen chloride: COC(=O)CC(Cl)Oc1ccccc1, barrier 27.6 kcal/mol, ΔE -16.8 kcal/mol
silane: CO/C(=C/COc1ccccc1)O[SiH3], barrier 32.8 kcal/mol, ΔE -23.2 kcal/mol
hydrogen fluoride: CO.O=C(F)/C=C/Oc1ccccc1, barrier 41.4 kcal/mol, ΔE 9.9 kcal/mol